Calculated barriers (electronic energies, gas phase; relative to separate molecules; machine-learned potential)

Reactions of C#C/C(C)=C(/Br)C=C
- CC1=C=CCC=C1Br: barrier 159 ± 2 kJ/mol
- C#CC1(C)CC=C1Br: barrier 194 ± 2 kJ/mol
- CC1=C=C[C@H]2C[C@@]12Br: barrier 271 ± 9 kJ/mol

Reactions of C#CC(C)N=C.N=C1CC1
- C=NC(C)=C=CC1(N)CC1: barrier 118 ± 3 kJ/mol
- C#CC(C)NCN=C1CC1: barrier 183 ± 3 kJ/mol
- C#CC(C)NCNC1=CC1: barrier 185 ± 3 kJ/mol
- C=N[C@H](C)C(=C)[C@@H]1CC1=N: barrier 338 ± 9 kJ/mol

Reactions of C=CSSC=C.NC(=O)Br
- C=CSSC(C)OC(=N)Br: barrier 143 ± 3 kJ/mol
- C=CSSCCOC(=N)Br: barrier 174 ± 3 kJ/mol
- C=CSSC(CBr)C(N)=O: barrier 201 ± 3 kJ/mol

Reactions of CC(CN)N=S.F/C=C\C1CS1
- C/C(CN)=N/S[C@H](F)C[C@@H]1CS1: barrier 82 ± 9 kJ/mol

Reactions of CC(C)(Cl)C/N=N\C=O
- CC(C)(Cl)/C=N/N=C\O: barrier 128 ± 3 kJ/mol

Reactions of C/C(=C\[C@](O)(Br)[C@H](N)Cl)NO
- CC(/C=C(\O)C(N)Cl)=[NH+]/O.[Br-]: barrier 74 ± 3 kJ/mol
- Br.C/C(=C\C(=O)C(N)Cl)NO: barrier 93 ± 3 kJ/mol
- CC(/C=C(\O)Br)NO.N=CCl: barrier 272 ± 3 kJ/mol